Loss of chloride, calculated (gas phase, no zero-point energy; closed-shell steps only; from a machine-learned potential)

(barrier; kcal/mol)
C/N=C\C/C(OCl)=C(/C)O | C=[N+]=CCC(=O)C(C)O.[Cl-] | 40.9 ± 2.1
CNNC(C)(C)Cl | C[NH+]1NC1(C)C.[Cl-] | 47.7 ± 0.5
C=NC(Cl)(CN)OC | C=[NH+]/C(=C\N)OC.[Cl-] | 70.7 ± 0.6
COC(Cl)COC(C)C | CC(C)[O+](C)CC=O.[Cl-] | 79.0 ± 0.6